Lowest calculated barriers found (gas phase, electronic energies; products apart; from a machine-learned potential, ±0.6 kcal/mol)

product, barrier, reaction energy (kcal/mol)

Start: N=NCC(O)(C=O)C=O
C=NN.O=CC(=O)C=O	46	21
N#[N+][CH-]C(O)(C=O)CO	56	2
N=NC/C(O)=C/O.[C-]#[O+]	58	1  (loss of carbon monoxide)
O=C[C@@]1(O)CN=N[C@@H]1O	65	-16
N=NCC(=O)C=O.[C-]#[O+].[H][H]	71	27
C=NN.O=C=C(O)C=O	71	20
CN=N.O=CC(=O)C=O	106	23